Calculated reactions, lowest barriers found (gas phase, no zero-point energy; relative to separate molecules; products apart, ions in contact; closed-shell steps only; from a machine-learned potential)

product, barrier, reaction energy (kcal/mol)

From C/C(=C\CO)CCCS
CC1(CCO)CCCS1	48.9 ± 0.6	-20.4 ± 0.6
C=C(C)CCO.C=CS	56.4 ± 0.6	21.7 ± 0.6
C[C@@H]1CCCS[C@H]1CO	57.2 ± 2.1	-21.2 ± 0.6
C=CC(=C)CCCS.O	63.4 ± 0.6	8.6 ± 0.6
C=CC/C(C)=C/CO.S	73.4 ± 0.7	20.2 ± 0.6
C[C@@H](CCCS)[C@H]1CO1	73.9 ± 0.6	11.2 ± 0.6
C=C/C(C)=C\CCS.O	80.5 ± 0.6	6.2 ± 0.6
From F/C(NS)=C(\F)ON=S
O=C(F)C(F)(N=S)NS	2.3 ± 2.1	-50.4 ± 2.1
From CC(=O)N[C@@H]1CC[C@H]1Oc1ccccc1
C=CC(COc1ccccc1)NC(C)=O	83.3 ± 1.1	0.1 ± 1.1
CC/C(=C/Oc1ccccc1)NC(C)=O	84.9 ± 2.3	-5.1 ± 1.1
CC(=O)N1[C@@H]2CC[C@H]2O[C@H]2C=CC=C[C@@H]21	101.0 ± 1.1	37.1 ± 1.1
CC(=O)NC1CCC1=O.c1ccccc1	102.8 ± 1.3	4.4 ± 1.1
From C=NC1=NSC=C1.[O-]C1=C[SH+]S1
C/N=C1/C=C[S+]=N1.[O-]C1=CSS1	15.9 ± 0.9	-3.2 ± 2.2